Calculated relative energies of isomers, eV (gas phase, electronic energies; best shapes found; ±0.03 eV)

C[C@@H]1COC(=O)/C(=C\N)[C@H]1C  0.00
C[C@@H]1/C(=C/N)C(=O)C[C@@H]1CO  0.42
C[C@H]1[C@H]2CO[C@](O)(C2)[C@H]1C=N  0.93
C[C@@H]1/C(=C/N)[C@@]2(O)C[C@@H]1CO2  0.98
C[C@@H]1C(CN)=C(O)C[C@@H]1C=O  1.03

CN[C@@H](Cl)O[C@@H](C)F  0.00
CN[C@@H](Cl)[C@H](F)OC  0.51
CN[C@@H](Cl)[C@@H](C)OF  3.39